Calculated barriers (electronic energies, gas phase; relative to separate molecules)

From COC(F)=C=S

| product | barrier (kJ/mol) |
|---|---|
| C=[O+]/C(F)=C/[S-] | 156 ± 2 |
| C=O.FC#CS | 245 ± 2 |

From C/C=N/N=S.NC(=O)N=O

| product | barrier (kJ/mol) |
|---|---|
| C/C=N/NSOC(=N)N=O | 58 ± 9 |
| C=C/N=N/SO/N=C(\N)O | 96 ± 9 |
| C/C=N/N(S)OC(=N)N=O | 138 ± 9 |